Calculated reactions, lowest barriers found (gas phase, electronic energies; reactants and products apart; closed-shell steps only)

C#CC(CS)(CCO)C(=C)C

| product | reaction energy (kcal/mol) | barrier (kcal/mol) |
|---|---|---|
| C#CC(CCO)=C(C)C.C=S | +19.9 ± 0.8 | 40.0 ± 0.8 |
| C=C(C)C1(CS)CCOC1=C | -28.8 ± 0.8 | 56.0 ± 0.8 |
| C=C=C(CS)C(=C)C.C=CO | +13.1 ± 0.8 | 61.8 ± 0.8 |
| C=C(C)C1(CCO)CSC1=C | -19.9 ± 0.8 | 67.0 ± 0.8 |

ClC1C[SiH2]C1.[C-]#[N+]COC=N

| product | reaction energy (kcal/mol) | barrier (kcal/mol) |
|---|---|---|
| N=COC/N=C1\CC(Cl)C[SiH2]1 | -38.6 ± 0.8 | 26.2 ± 0.8 |

CCN(C)C(C)CCN

| product | reaction energy (kcal/mol) | barrier (kcal/mol) |
|---|---|---|
| C=C.CNC(C)CCN | +19.4 ± 0.6 | 66.8 ± 0.6 |
| C=CC(C)N(C)CC.N | +13.1 ± 0.6 | 74.5 ± 0.6 |
| C=N.CCN(C)C(C)C | +20.6 ± 0.6 | 84.7 ± 2.1 |

C=C(CN)/N=N\CCF

| product | reaction energy (kcal/mol) | barrier (kcal/mol) |
|---|---|---|
| C/C(CN)=N\N=C\CF | -19.6 ± 0.6 | 34.1 ± 0.7 |
| NCC1=NN(CCF)C1 | -2.3 ± 0.6 | 44.8 ± 0.6 |
| NCC1CN1/N=C/CF | +3.3 ± 0.6 | 54.1 ± 0.7 |
| C=C=NNCCF.C=N | +25.5 ± 0.7 | 56.0 ± 0.7 |